Isomers, calculated energies in kcal/mol (gas phase, electronic energies; best shapes found; ±0.7 kcal/mol)

C[C@@H]1[C@H](S)P(N)O[C@H]1C < C/C=C(\C)C(S)P(N)O < C/C=C(\C)C(S)P([NH3+])[O-]
0.0, 9.3, 21.3

C/N=N/C1(S)CN1 < CNN1SC12CN2 < CNN([S-])C1=[NH+]C1
0.0, 22.5, 28.0

C=C1CCC(N)(Cl)NC1 < C[C@]12CC[C@](Cl)(NC1)N2 < C=C(CC)CNC(=N)Cl
0.0, 1.1, 11.0

C[C@H]1CC(N)C[C@H](C)C1 < C[C@H]1CCNC[C@H](C)C1 < C=C(C)CC(C)CCN
0.0, 13.5, 21.9

CC1C=C(O)C(=O)NC1=O < CC1CC(=O)C(=O)NC1=O < O=C1N[C@]2(O)C[C@H]1CC2=O < CCCC(=O)C(=O)N=C=O < CC1CC(=O)C(O)=NC1=O < CC1CC(=O)C(=O)N=C1O < CC(=C=O)CC(=O)C(N)=O < CC(C=C=O)C(=O)NC=O < CC(=C=O)CC(=O)C(=N)O
0.0, 3.7, 11.8, 17.2, 18.6, 20.2, 30.2, 31.6, 43.7

COC1(N)CCC(C)=C1Br < COC(=N)CC/C(C)=C/Br < CO[C@]12CC[C@H](C)[C@@]1(Br)N2
0.0, 6.2, 17.6